Calculated reaction energies (gas phase, no zero-point energy; products apart; from a machine-learned potential, ±3 kJ/mol)

Start: CCC(Cl)(OBr)C(=O)SN=O
- CCC(=O)C(=O)SN=O.ClBr: ΔE -40 kJ/mol

Start: CO/C=C(/C)C(S)=C=S
- CO/C=C(/C)C1SC1=S: ΔE -26 kJ/mol
- CO/C=C(/C)C(=S)C=S: ΔE -21 kJ/mol  ([1,3] hydrogen shift)
- [CH2-][O+]1CC(C)=C(S)C1=S: ΔE 241 kJ/mol